Calculated reaction path (gas phase, electronic energies; ±0.4 kcal/mol)

C=C(C)C=[NH2+].N → CC(C)([NH3+])C=N (addition)

Reactant (Å):
C 0.26 -0.51 -0.22
N 0.67 -1.70 -0.52
C 0.04 0.54 -1.19
C -0.95 1.59 -0.80
C 0.78 0.57 -2.31
H 0.06 -0.36 0.85
H 0.83 -2.38 0.21
H -0.96 2.40 -1.54
H -1.96 1.17 -0.74
H -0.71 2.01 0.17
H 0.67 1.38 -3.02
H 1.55 -0.16 -2.53
N -0.17 -0.65 2.93
H -1.12 -0.88 3.17
H -0.01 0.27 3.33
H 0.41 -1.28 3.47
H 0.84 -1.98 -1.47

Transition state (Å), 50.1 kcal/mol above it:
C -0.17 -1.26 0.46
N 0.04 -2.29 -0.26
C -0.24 -0.04 -0.38
C -1.43 0.84 -0.30
C 0.58 -0.16 -1.49
H -0.33 -1.27 1.53
H 0.17 -3.19 0.19
H -1.18 1.86 -0.57
H -2.17 0.48 -1.02
H -1.89 0.82 0.69
H 0.40 0.48 -2.34
H 1.61 -0.48 -1.35
N 0.99 1.24 1.36
H 0.50 1.58 2.18
H 1.24 2.07 0.83
H 1.86 0.85 1.68
H 0.27 -1.49 -1.42

Product (Å), at -12.1 kcal/mol:
C -0.16 -1.32 0.41
N 0.75 -1.74 1.18
C -0.07 0.10 -0.11
C -1.28 0.91 0.34
C 0.12 0.12 -1.62
H -1.01 -1.90 0.07
H 0.64 -2.70 1.48
H -1.20 1.94 -0.01
H -2.18 0.48 -0.09
H -1.38 0.90 1.42
H 0.18 1.14 -1.99
H 1.01 -0.44 -1.91
N 1.18 0.66 0.55
H 0.96 1.41 1.20
H 1.85 1.01 -0.13
H 1.58 -0.15 1.08
H -0.74 -0.36 -2.09

Bond lengths, start to saddle to product (Å; atoms in order): N2–H17 1.01, 1.43, 3.85; C3–N13 4.29, 2.48, 1.52; C5–H17 2.69, 1.37, 1.09